[1,3] hydrogen shift, calculated (gas phase, no zero-point energy; closed-shell steps only; machine-learned potential)

reaction energy, barrier in kcal/mol
CO/C=N/C(=O)CC(=O)O | CO/C=N/C(O)=C\C(=O)O | 9.2 ± 0.7 | 58.5 ± 0.7
C=NC(=O)C[Si](C)(C)C | C=[NH+]/C([O-])=C/[Si](C)(C)C | 27.9 ± 0.6 | 60.2 ± 0.6
O=C(Cc1cccs1)/N=C/S | [O-]C(=C/c1cccs1)/[NH+]=C/S | 26.1 ± 0.8 | 60.9 ± 0.8
C/N=C(\OCP)C(F)N=O | C/N=C(OCP)/C(F)=N\O | -17.8 ± 0.7 | 63.5 ± 0.8
CS(=O)CC(=O)/N=C\CCl | CS(=O)/C=C(O)\N=C/CCl | 14.5 ± 0.7 | 63.7 ± 0.7
C=NC(=O)CC(=O)OC | C=NC(=O)/C=C(\O)OC | 8.0 ± 0.6 | 64.6 ± 0.6
O=C(CCO)/N=C/CCO | OC/C=C(O)\N=C\CCO | 16.6 ± 0.7 | 69.3 ± 0.7
C=NC(=O)CC(F)F | C=N/C(O)=C/C(F)F | 12.3 ± 0.6 | 69.6 ± 0.6
CC(=O)CCC(=O)/N=C/C#N | C=C(O)CCC(=O)/N=C/C#N | 14.1 ± 0.8 | 70.7 ± 0.8
CC(=O)O/C=N/C(=O)CCN | CC(=O)O/C=N/C(O)=C/CN | 8.8 ± 0.8 | 73.7 ± 0.8
O=C(CCCO)/N=C/[SiH3] | OCC/C=C(O)/N=C/[SiH3] | 13.5 ± 0.6 | 74.0 ± 0.6
O=C(C[SiH3])/N=C/C1CC1 | O=C(C[SiH3])NC=C1CC1 | 6.2 ± 0.6 | 74.5 ± 0.6
CC(C)/C=C/Cl | CC(C)=CCCl | -2.2 ± 0.4 | 80.2 ± 0.4
CC(=O)/N=C/Cc1ccccc1 | CC(=O)/N=C/C=C1\C=CC=CC1 | 26.2 ± 0.9 | 88.2 ± 0.9
Sc1cccc(Cc2ccccc2)c1 | Sc1cccc(/C=C2\C=CC=CC2)c1 | 29.5 ± 1.0 | 88.3 ± 1.0